Calculated relative energies of isomers, kcal/mol (gas phase, electronic energies; best shapes found; ±0.4 kcal/mol)

isomer,energy
C=C(C(C)=O)c1ccc(Cl)cc1,0.0
C/C(=C\C=O)c1ccc(Cl)cc1,2.8
C=C(CC=O)c1ccc(Cl)cc1,6.8
C=C(c1ccc(Cl)cc1)C1CO1,28.9

---

isomer,energy
CNC(=S)CS,0.0
CSC(=N)CS,7.0
C=C(NC)SS,14.6
C/N=C(/S)CS,16.6
CN/C(S)=C\S,18.8
CNC1(S)CS1,21.0